Isomers by computed energy, kcal/mol (electronic energies, gas phase; best shapes found; ±0.7 kcal/mol)

| isomer | energy |
|---|---|
| CC/C(O)=C(C)\C=C\CCl | 0.0 |
| C/C=C(O)\C(C)=C/C(C)Cl | 0.8 |
| CC/C(O)=C(/C)[C@H]1C[C@@H]1Cl | 11.9 |